Computed reactions and their energies (electronic energies, gas phase; reactants and products apart; ±0.6 kcal/mol)

Start: C[BH-](C)/[NH+]=C/C[SiH3]
→ CB(C)NCC[SiH3]: reaction energy -33.5 kcal/mol
→ CBNC(C)C[SiH3]: reaction energy -27.0 kcal/mol
→ CB(C)/N=C/C[SiH3].[H][H]: reaction energy 4.1 kcal/mol
→ C.CB/N=C\C[SiH3]: reaction energy -2.4 kcal/mol
→ C.CBN[C]C[SiH3]: reaction energy 35.4 kcal/mol
→ C=CNBC.C[SiH3]: reaction energy -7.9 kcal/mol
→ C[BH-]1C(C[SiH3])[NH+]1C: reaction energy 7.1 kcal/mol
Start: C=C=C(F)N(OC)C(C)N=C
→ C=C/C(F)=N/C(C)N=C.C=O: reaction energy -52.4 kcal/mol
→ C=C(C/N=C\C)/C(F)=N\OC: reaction energy -32.8 kcal/mol
→ C=C(C)C1(F)CN=CN1OC: reaction energy -47.5 kcal/mol
Start: CC1C(N)=C1P.CCN=C=S
→ CC/N=C(/S)NC1=C(P)C1C: reaction energy 0.3 kcal/mol
→ C=NC(=S)[C@]1(N)[C@@H](C)[C@@]1(C)P: reaction energy -22.8 kcal/mol
Start: CC1=C(CC=O)OCS1
→ C=C1SCO[C@]12C[C@@H]2O: reaction energy 21.8 kcal/mol
→ C[C@]12OC=C[C@H]1OCS2: reaction energy -2.5 kcal/mol
→ CC(=S)C1(CC=O)CO1: reaction energy 18.6 kcal/mol
→ C=C1OCSC1=C.C=O: reaction energy 31.2 kcal/mol
→ OC1CC2=C(C1)SCO2: reaction energy -1.0 kcal/mol